Calculated reaction energies (gas phase, no zero-point energy; relative to the pair in contact; products in contact; ±3 kJ/mol)

C(=C/[OH:4])/[N+:1](=[O:2])[O-:3].[O-][N+:6]([O-])=[CH2:5] → C(/C=[N:1]\[OH:3])=[O:4].O=[N:6][O-].[O:2]=[CH2:5] (loss of formaldehyde): broken N1–O2, O4–H7, C5–N6; formed O2–C5, O3–H7; ΔE -107 kJ/mol

C=[N+]([O-])[O-:3].O=[N+:2]([O-])/[CH:1]=C\O → C=[N+]([O-])[O:3]/[CH:1]=C/O.O=[N:2][O-] (substitution at carbon): broken C1–N2; formed C1–O3; ΔE 30 kJ/mol

C=[N+]([O-])[O-:6].[O-][N+:3](/[CH:2]=[CH:1]\[OH:5])=[O:4] → C=[N+]([O-])[OH:6].O=[N:3][OH:4].[C:1](#[CH:2])[O-:5] (fragmentation): broken C1–H7, C2–N3, O5–H8; formed O4–H8, H7–O6; ΔE 77 kJ/mol